Calculated relative energies of isomers, kcal/mol (gas phase, no zero-point energy; best shapes found; machine-learned potential, ±0.5 kcal/mol)

N=CC(=S)CCBr < CC(Br)C(=S)C=N < N=C/C(S)=C\CBr < NC1S/C1=C/CBr
0.0, 1.1, 1.2, 8.6